Calculated reaction energies (electronic energies, gas phase; relative to separate molecules; from a machine-learned potential)

# C#[N+][O-].C=C/C=C/c1ccc(Cl)cc1

| product | reaction energy (kcal/mol) | kind |
|---|---|---|
| Clc1ccc(/C=C/C2CC=NO2)cc1 | -41.6 ± 1.0 | [3+2] cycloaddition |
| C=C[C@@H]1ON=C[C@H]1c1ccc(Cl)cc1 | -38.7 ± 1.0 | [3+2] cycloaddition |

# C#[N+][O-].C=C/C=C/C(=O)OC

| product | reaction energy (kcal/mol) | kind |
|---|---|---|
| C=C/C=C/C1(OC)OC=NO1 | -20.9 ± 0.8 | [3+2] cycloaddition |

# C#[N+][O-].C=C/C=C/c1ccc(F)cc1

| product | reaction energy (kcal/mol) | kind |
|---|---|---|
| Fc1ccc(/C=C/C2CC=NO2)cc1 | -41.8 ± 1.0 | [3+2] cycloaddition |
| C=C[C@@H]1C=NO[C@H]1c1ccc(F)cc1 | -38.5 ± 1.0 | [3+2] cycloaddition |
| C=C/C=C/C1=CC=C(F)[C@@H]2ON=C[C@H]12 | -14.0 ± 1.0 | cycloaddition |

# C=CC=C.c1ccoc1

| product | reaction energy (kcal/mol) | kind |
|---|---|---|
| C=C[C@@H]1C[C@@H]2C=C[C@H]1O2 | -9.3 ± 0.4 | [4+2] cycloaddition |
| C=C[C@@H]1C[C@H]2C=C[C@@H]1O2 | -9.5 ± 0.4 | [4+2] cycloaddition |
| C1=CC[C@@H]2OC=C[C@@H]2C1 | -24.8 ± 0.4 | [4+2] cycloaddition |
| C=C=CCC1CC=CO1 | 5.7 ± 0.4 | addition |
| C=C=CCC1C=COC1 | 8.3 ± 0.4 | addition |
| C=CC(=C)C1C=CCO1 | -4.0 ± 0.4 | addition |

# C=C/C=C/C(F)F.c1ccoc1

| product | reaction energy (kcal/mol) | kind |
|---|---|---|
| C=C[C@@H]1[C@@H](C(F)F)[C@@H]2C=C[C@H]1O2 | -11.0 ± 0.8 | [4+2] cycloaddition |

# C=C/C=C/COC.c1ccoc1

| product | reaction energy (kcal/mol) | kind |
|---|---|---|
| COC/C=C/[C@@H]1C[C@@H]2C=C[C@H]1O2 | -9.0 ± 0.5 | [4+2] cycloaddition |
| C=C[C@@H](/C=C\OC)[C@@H]1C=COC1 | -4.1 ± 0.5 | addition |
| COCC/C=C\Cc1ccoc1 | -20.2 ± 0.5 | addition |

# C=C/C=C/B(O)O.c1ccoc1

| product | reaction energy (kcal/mol) | kind |
|---|---|---|
| OB(O)/C=C/[C@@H]1C[C@H]2C=C[C@@H]1O2 | -9.8 ± 0.8 | [4+2] cycloaddition |
| C=C/C=C/B(O)OC1CC=CO1 | -4.3 ± 0.8 | addition |
| C=C(/C=C/B(O)O)C1C=CCO1 | -4.0 ± 0.8 | addition |
| C=C/C(=C/B(O)O)C1C=CCO1 | -2.8 ± 0.8 | addition |

# C=C/C=C/CC.c1ccoc1

| product | reaction energy (kcal/mol) | kind |
|---|---|---|
| CC/C=C/[C@@H]1C[C@@H]2C=C[C@H]1O2 | -9.1 ± 0.4 | [4+2] cycloaddition |
| C=C=C[C@@H](CC)[C@@H]1C=COC1 | 9.1 ± 0.4 | addition |
| C=C/C(=C/CC)C1C=CCO1 | -0.9 ± 0.5 | addition |
| C=C/C=C/CCC1C=CCO1 | -3.3 ± 0.4 | addition |
| CC/C=C/C(C)c1ccco1 | -24.2 ± 0.4 | addition |

# C=C/C=C/S(C)=O.c1ccoc1

| product | reaction energy (kcal/mol) | kind |
|---|---|---|
| CS(=O)/C=C/C1CC2C=CC1O2 | -9.8 ± 0.8 | [4+2] cycloaddition |
| C=CC1[CH-][S+](C)OC2C=COC12 | 21.8 ± 0.8 | [4+2] cycloaddition |
| C=CC1[CH-][S+](C)OC2OC=CC12 | 20.6 ± 0.9 | [4+2] cycloaddition |
| C=C=CC(C1C=COC1)S(C)=O | 8.2 ± 0.8 | addition |

# C=C/C=C/CC#N.c1ccoc1

| product | reaction energy (kcal/mol) | kind |
|---|---|---|
| N#CC/C=C/[C@@H]1C[C@@H]2C=C[C@H]1O2 | -8.7 ± 0.8 | [4+2] cycloaddition |
| N#CC[C@@H]1C=CC[C@H]2OC=C[C@@H]12 | -24.4 ± 0.8 | [4+2] cycloaddition |
| C/C=C\C(CC#N)c1ccoc1 | -21.9 ± 0.8 | addition |

# C=C/C=C/c1ccco1.c1ccoc1

| product | reaction energy (kcal/mol) | kind |
|---|---|---|
| C1=C[C@@H](c2ccco2)[C@H]2C=CO[C@H]2C1 | -19.4 ± 0.6 | [4+2] cycloaddition |
| C=C[C@@H]1[C@@H](c2ccco2)[C@@H]2C=C[C@H]1O2 | -4.0 ± 0.6 | [4+2] cycloaddition |
| C1=C[C@@H](c2ccco2)[C@H]2OC=C[C@H]2C1 | -18.8 ± 0.6 | [4+2] cycloaddition |
| C=C=C[C@@H](c1ccco1)[C@H]1CC=CO1 | 12.0 ± 0.6 | addition |

# C=C/C=C/C(C)(C)C.c1ccoc1

| product | reaction energy (kcal/mol) | kind |
|---|---|---|
| CC(C)(C)/C=C/[C@@H]1C[C@H]2C=C[C@@H]1O2 | -9.4 ± 0.5 | [4+2] cycloaddition |
| C=C[C@@H]1[C@@H](C(C)(C)C)[C@H]2C=C[C@@H]1O2 | -6.0 ± 0.5 | [4+2] cycloaddition |
| CC(C)(C)[C@@H]1C=CC[C@H]2OC=C[C@@H]12 | -21.7 ± 0.5 | [4+2] cycloaddition |
| C=CCC(c1ccoc1)C(C)(C)C | -18.6 ± 0.5 | addition |